Computed reactions, easiest found (gas phase, electronic energies; reactants and products apart; closed-shell steps only; from a machine-learned potential, ±0.6 kcal/mol)

reaction, barrier, reaction energy (kcal/mol)
N=C=NC[SiH2]NCS>>N=C=NC[SiH2][NH2+]C[S-]  33.1  24.3
N=C=NC[SiH2]NCS>>N=C=NC[SiH2]SCN  34.7  -2.6
N=C=NC[SiH2]NCS>>C=N[SiH2]CN=C=N.S  42.0  22.9
N=C=NC[SiH2]NCS>>N=CN1C[SiH]1NCS  50.2  3.0
C/C=C(/O)S.CCP(C)CC>>C/C=C(\S)CCP(C)CC.O  100.2  -10.7